Calculated reaction energies (gas phase, no zero-point energy; relative to separate molecules; products apart, ions in contact; closed-shell steps only; machine-learned potential)

{
  "reactant": "C[C@@H](CO)[C@]1(C)C[C@]1(C)S",
  "reactions_kj_mol": [
    {
      "product": "CC(=S)C[C@@H](C)[C@@H](C)CO",
      "reaction_energy": -41,
      "error": 3
    },
    {
      "product": "CC(=S)C(C)(C)C(C)CO",
      "reaction_energy": -36,
      "error": 3
    }
  ]
}


{
  "reactant": "C=C(OC)/C(C)=C\\C",
  "reactions_kj_mol": [
    {
      "product": "C=C=C(C)CC.C=O",
      "reaction_energy": 113,
      "error": 1,
      "type": "loss of formaldehyde"
    }
  ]
}


{
  "reactant": "CC(S)C=N.Nc1conn1",
  "reactions_kj_mol": [
    {
      "product": "C[C@@H](S)[C@H]1N[C@@H]2ON1N=C2N",
      "reaction_energy": 11,
      "error": 3,
      "type": "[4+2] cycloaddition"
    },
    {
      "product": "C[C@@H](S)[C@H](N)[C@H]1ON=NC1=N",
      "reaction_energy": -33,
      "error": 3,
      "type": "addition"
    },
    {
      "product": "C[C@@H](C=N)S[C@H]1ONN=C1N",
      "reaction_energy": -1,
      "error": 3,
      "type": "addition"
    },
    {
      "product": "C[C@@H](S)C(=N)[C@@H]1ONN=C1N",
      "reaction_energy": -20,
      "error": 3,
      "type": "addition"
    },
    {
      "product": "CC(S)C(=N)N1N=C(N)CO1",
      "reaction_energy": -5,
      "error": 3,
      "type": "addition"
    }
  ]
}


{
  "reactant": "CC(CO)(CS)OC(=O)Cl",
  "reactions_kj_mol": [
    {
      "product": "C/C(=C/S)CO.O=C(O)Cl",
      "reaction_energy": 72,
      "error": 3
    },
    {
      "product": "C/C(=C\\O)CS.O=C(O)Cl",
      "reaction_energy": 58,
      "error": 3
    },
    {
      "product": "C=C(CO)CS.O=C(O)Cl",
      "reaction_energy": 79,
      "error": 3
    },
    {
      "product": "C[C@@]1(CS)CO[C@@](O)(Cl)O1",
      "reaction_energy": 15,
      "error": 3
    },
    {
      "product": "C[C@@]1(CO)CS[C@](O)(Cl)O1",
      "reaction_energy": 21,
      "error": 3
    },
    {
      "product": "CC(O)(CO)CSC(=O)Cl",
      "reaction_energy": -8,
      "error": 3
    },
    {
      "product": "C=S.CC(CO)OC(=O)Cl",
      "reaction_energy": 115,
      "error": 3
    },
    {
      "product": "C=O.CC(CS)OC(=O)Cl",
      "reaction_energy": 86,
      "error": 3,
      "type": "loss of formaldehyde"
    }
  ]
}


{
  "reactant": "Cn1[nH]c(=O)sc1=O.NCc1nc(Cl)co1",
  "reactions_kj_mol": [
    {
      "product": "CN1NC(O)(NCc2nc(Cl)co2)SC1=O",
      "reaction_energy": -5,
      "error": 5,
      "type": "addition"
    }
  ]
}


{
  "reactant": "CC1=C(N)C=CNC1",
  "reactions_kj_mol": [
    {
      "product": "CC1=C(N)CC=[NH+][CH-]1",
      "reaction_energy": 94,
      "error": 2,
      "type": "hydrogen shift"
    },
    {
      "product": "CC1=CNCC=C1N",
      "reaction_energy": 3,
      "error": 2,
      "type": "[1,5] hydrogen shift"
    },
    {
      "product": "C=C1CNCC=C1N",
      "reaction_energy": 22,
      "error": 2,
      "type": "[1,5] hydrogen shift"
    },
    {
      "product": "CC12CN1CC=C2N",
      "reaction_energy": 72,
      "error": 2
    },
    {
      "product": "CC1=C([NH-])CC=[NH+]C1",
      "reaction_energy": 209,
      "error": 9,
      "type": "[1,3] hydrogen shift"
    }
  ]
}


{
  "reactant": "CCC12C=C(C)N(C1)N=C2C",
  "reactions_kj_mol": [
    {
      "product": "CC#N.CCC1=CC(C)=NC1",
      "reaction_energy": -127,
      "error": 3,
      "type": "retro-[4+2] cycloaddition"
    },
    {
      "product": "[CH2-]C1=CC2(CC)C[NH+]1N=C2C",
      "reaction_energy": 164,
      "error": 4,
      "type": "[1,3] hydrogen shift"
    },
    {
      "product": "C=C1NN2CC1(CC)C=C2C",
      "reaction_energy": 24,
      "error": 3,
      "type": "[1,3] hydrogen shift"
    }
  ]
}


{
  "reactant": "C=C(CCCl)OC",
  "reactions_kj_mol": [
    {
      "product": "C=CC(=C)OC.Cl",
      "reaction_energy": 70,
      "error": 2,
      "type": "loss of hydrogen chloride"
    },
    {
      "product": "CCC(=O)CCCl",
      "reaction_energy": -88,
      "error": 2,
      "type": "[1,3] shift of a group"
    },
    {
      "product": "C=C(OC)C(C)Cl",
      "reaction_energy": -1,
      "error": 2
    },
    {
      "product": "C=C1CC[O+]1C.[Cl-]",
      "reaction_energy": 256,
      "error": 2,
      "type": "loss of chloride"
    },
    {
      "product": "C=C=CCCl.CO",
      "reaction_energy": 149,
      "error": 2,
      "type": "loss of methanol"
    },
    {
      "product": "C=C1CCCO1.Cl",
      "reaction_energy": 0,
      "error": 2,
      "type": "loss of hydrogen chloride"
    },
    {
      "product": "C#CCCCl.CO",
      "reaction_energy": 149,
      "error": 2,
      "type": "loss of methanol"
    }
  ]
}


{
  "reactant": "CNC1=C(C)ON2CCC12",
  "reactions_kj_mol": [
    {
      "product": "CN[C@@]1(C(C)=O)[C@@H]2CCN21",
      "reaction_energy": -71,
      "error": 3,
      "type": "[1,3] shift of a group"
    }
  ]
}


{
  "reactant": "C=CC[C@@](Br)(N=C)[C@H](C)Cl",
  "reactions_kj_mol": [
    {
      "product": "C=CCC/N=C(\\Br)C(C)Cl",
      "reaction_energy": -18,
      "error": 3,
      "type": "[3,3] sigmatropic shift"
    },
    {
      "product": "C[C@H](Cl)C1=NCC[C@@H](Br)C1",
      "reaction_energy": -110,
      "error": 3
    },
    {
      "product": "Br.C=C/C=C(\\N=C)C(C)Cl",
      "reaction_energy": 69,
      "error": 3,
      "type": "loss of hydrogen bromide"
    },
    {
      "product": "Br.C=CC/C(N=C)=C(\\C)Cl",
      "reaction_energy": 91,
      "error": 3,
      "type": "loss of hydrogen bromide"
    },
    {
      "product": "C=CC/C(Br)=N/C.C=CCl",
      "reaction_energy": 94,
      "error": 3
    },
    {
      "product": "C/N=C(\\Br)C(C)Cl.C=C=C",
      "reaction_energy": 132,
      "error": 3
    }
  ]
}


{
  "reactant": "CCOC#C/N=N\\C",
  "reactions_kj_mol": [
    {
      "product": "C/N=N\\C=C=O.C=C",
      "reaction_energy": -59,
      "error": 2,
      "type": "loss of ethylene"
    },
    {
      "product": "C=NN=C=COCC",
      "reaction_energy": -80,
      "error": 2,
      "type": "[1,5] hydrogen shift"
    },
    {
      "product": "CC#COCC.N#N",
      "reaction_energy": -275,
      "error": 2,
      "type": "loss of nitrogen"
    }
  ]
}


{
  "reactant": "CC(C)=C(CO)CON",
  "reactions_kj_mol": [
    {
      "product": "C=C(CO)C(C)C.N=O",
      "reaction_energy": 103,
      "error": 3
    },
    {
      "product": "C=C(C)C(=C)CON.O",
      "reaction_energy": 36,
      "error": 3,
      "type": "loss of water"
    },
    {
      "product": "CC(C)C1(CON)CO1",
      "reaction_energy": 39,
      "error": 3
    },
    {
      "product": "CC(C)=C(C=O)CO.N",
      "reaction_energy": -159,
      "error": 3,
      "type": "loss of ammonia"
    },
    {
      "product": "CC(C)C1(CO)CON1",
      "reaction_energy": 11,
      "error": 3
    }
  ]
}